Computed barriers and reaction energies (electronic energies, gas phase; reactants and products apart; closed-shell steps only; machine-learned potential)

reactant: O=[C:1]1C2=C(C(F)(Cl)CS2)[CH2:2]1
product: O=[C:1]=C1SCC(F)(Cl)C1=[CH2:2]
bonds: broken C1-C2
barrier: 29.2 ± 0.7 kcal/mol
reaction energy: -4.7 ± 0.7 kcal/mol

reactant: O=C1CC2=C1S[CH2:1][C:2]2(Cl)[F:3]
product: O=C1CC2=C1S[CH:1]=[C:2]2Cl.[FH:3]
bonds: broken C1-H4, C2-F3; formed F3-H4
barrier: 52.0 ± 0.7 kcal/mol
reaction energy: -4.4 ± 0.7 kcal/mol

reactant: O=C1C[C:1]2=[C:2]1SC[C:3]2(Cl)[F:4]
product: O=C1C[C@@:1]2([F:4])[C@@:2]13SC[C@:3]23Cl
bonds: broken C3-F4; formed C1-F4, C2-C3
barrier: 56.9 ± 2.1 kcal/mol
reaction energy: 20.9 ± 0.7 kcal/mol

reactant: O=[C:1]1[CH2:2]C2=[C:3]1SCC2(F)Cl
product: O=[C:1]=[CH:2]C1=[CH:3]SCC1(F)Cl
bonds: broken C1-C3, C2-H4; formed C3-H4
barrier: 68.3 ± 0.7 kcal/mol
reaction energy: -13.0 ± 0.7 kcal/mol

reactant: O=C1CC2=C1[S:1][CH2:2][C:3]2(Cl)[F:4]
product: O=C1C/C(=[C:3](\Cl)[CH2:2][F:4])C1=[S:1]
bonds: broken S1-C2, C3-F4; formed C2-F4
barrier: 69.8 ± 0.7 kcal/mol
reaction energy: 8.1 ± 0.7 kcal/mol

reactant: FC1(Cl)CSC2=C1[CH2:2]C2=[O:1]
product: FC1(Cl)CSC2=C1[CH:2]=C2[OH:1]
bonds: broken C2-H3; formed O1-H3
barrier: 92.7 ± 0.7 kcal/mol
reaction energy: 43.8 ± 0.7 kcal/mol

reactant: C[N:2]=[CH2:1].[N+](#[CH:3])[O-:4]
product: C[N:2]1[CH2:1][O:4]N=[CH:3]1
bonds: formed C1-O4, N2-C3
barrier: 11.7 ± 0.4 kcal/mol
reaction energy: -41.4 ± 0.4 kcal/mol

reactant: C[N:2]=[CH2:1].[N+](#[CH:3])[O-:4]
product: C[N:2]1[CH2:1][CH:3]=N[O:4]1
bonds: formed C1-C3, N2-O4
barrier: 18.3 ± 0.4 kcal/mol
reaction energy: -14.6 ± 0.4 kcal/mol

reactant: C=[N:1]C.[O-][N+]#[CH:2]
product: C=[N+:1](C)/[CH:2]=N\[O-]
bonds: formed N1-C2
barrier: 19.1 ± 0.4 kcal/mol
reaction energy: -0.6 ± 0.4 kcal/mol

reactant: C=N[CH3:1].[N+](#[CH:2])[O-:3]
product: C=N[CH2:1]/[CH:2]=N\[OH:3]
bonds: broken C1-H4; formed C1-C2, H4-O3
barrier: 47.5 ± 0.4 kcal/mol
reaction energy: -33.5 ± 0.4 kcal/mol

reactant: CO[P:2](CCC[CH2:1]CN)(OC)=[O:3]
product: CO[P:2]1(OC)([OH:3])CCC[CH:1]1CN
bonds: broken C1-H4; formed C1-P2, O3-H4
barrier: 75.3 ± 0.8 kcal/mol
reaction energy: 41.8 ± 0.8 kcal/mol

reactant: CO[P:2](C[CH2:1]CCCN)(OC)=[O:3]
product: CO[P:2]1(OC)([OH:3])C[CH:1]1CCCN
bonds: broken C1-H4; formed C1-P2, O3-H4
barrier: 80.7 ± 0.9 kcal/mol
reaction energy: 60.3 ± 0.8 kcal/mol

reactant: C=CC(=C=[CH2:1])[C:2](C)(C)[Cl:3]
product: C=CC(C#[CH:1])=[C:2](C)C.[ClH:3]
bonds: broken C1-H4, C2-Cl3; formed Cl3-H4
barrier: 47.3 ± 0.7 kcal/mol
reaction energy: 15.5 ± 0.6 kcal/mol

reactant: CC(C)(Cl)C(=C=[CH2:1])C=[CH2:2]
product: CC(C)(Cl)/C(C#[CH:1])=C/[CH3:2]
bonds: broken C1-H3; formed C2-H3
barrier: 48.5 ± 0.6 kcal/mol
reaction energy: -2.0 ± 0.6 kcal/mol

reactant: CC(C)(Cl)C(C=[CH2:3])=[C:2]=[CH2:1]
product: CC(C)(Cl)C1=C[CH2:3][CH:1]=[CH:2]1
bonds: broken C1-H4; formed C1-C3, C2-H4
barrier: 67.3 ± 0.6 kcal/mol
reaction energy: -33.3 ± 0.6 kcal/mol

reactant: CC(C)(Cl)[C:2](=C=[CH2:1])[CH:3]=[CH2:4]
product: CC(C)(Cl)[C:2]#C[CH3:1].[CH:3]#[CH:4]
bonds: broken C2-C3, C4-H5; formed C1-H5
barrier: 71.2 ± 0.6 kcal/mol
reaction energy: 39.6 ± 0.6 kcal/mol

reactant: C1C2C[N:3]2[N:2]1[NH2:1]
product: C(C1C[NH:3]1)[N:2]=[NH:1]
bonds: broken N1-H4, N2-N3; formed N3-H4
barrier: 26.6 ± 2.0 kcal/mol
reaction energy: -25.8 ± 0.4 kcal/mol

reactant: N[N:1]1[CH2:2][CH:3]2C[N:4]12
product: N/[N:1]=[N:4]/C[CH:3]=[CH2:2]
bonds: broken N1-C2, C3-N4
barrier: 37.3 ± 0.4 kcal/mol
reaction energy: -33.6 ± 0.4 kcal/mol

reactant: N[N:1]1CC2[CH2:2][N:3]21
product: N[NH:1]CC1[CH:2]=[N:3]1
bonds: broken N1-N3, C2-H4; formed N1-H4
barrier: 61.5 ± 0.4 kcal/mol
reaction energy: -12.8 ± 0.4 kcal/mol

reactant: ClCCC[N:4]=[CH2:3].OC(=[O:1])[OH:2]
product: OC([O:1][CH2:3][NH:4]CCCCl)=[O:2]
bonds: broken O2-H5; formed O1-C3, H5-N4
barrier: 7.4 ± 0.7 kcal/mol
reaction energy: -14.2 ± 0.7 kcal/mol

reactant: ClCC[CH2:4]N=[CH2:3].O[C:2](O)=[O:1]
product: O[C:2](O)([OH:1])[CH2:3]/N=[CH:4]/CCCl
bonds: broken C4-H5; formed O1-H5, C2-C3
barrier: 55.3 ± 0.7 kcal/mol
reaction energy: -0.1 ± 0.7 kcal/mol